Computed reactions and their energies (gas phase, no zero-point energy; products apart; ±2 kJ/mol)

reaction, reaction energy (kJ/mol)
C[SiH]1CNCO1>>C=NC[SiH](C)O  4
C[SiH]1CNCO1>>C[SiH2]CNC=O  75
C[SiH]1CNCO1>>C=[SiH]OCNC  184
COB[C@@]1(SCO)C[C@H]1C>>C=O.COB[C@@]1(S)C[C@H]1C  87
COB[C@@]1(SCO)C[C@H]1C>>C=CCC(BOC)SCO  -7
COB[C@@]1(SCO)C[C@H]1C>>COB[C@@]1(CSO)C[C@H]1C  35
CC(=O)[B-]1([O+]2CNC=C2C)CO1>>C[C@](O)(B1CO1)[C@]1(C)C=NCO1  -30
C=C(/N=C/S)[SiH2]Cl>>C=C(NC=S)[SiH2]Cl  -42